Computed reactions and their energies (gas phase, no zero-point energy; relative to separate molecules; ±0.8 kcal/mol)

From CC1=C[C]NC1.NCOCNN

| product | reaction energy (kcal/mol) | kind |
|---|---|---|
| CC1=CC(NCOCNN)NC1 | -38.9 | addition |